Lowest calculated barriers found (electronic energies, gas phase; reactants and products apart; machine-learned potential)

{
  "reactant": "NC[SiH2]SCO",
  "reactions_kcal_mol": [
    {
      "product": "C=S.NC[SiH2]O",
      "barrier": 33,
      "reaction_energy": 8,
      "error": 1
    },
    {
      "product": "NC[SiH]1OCS1.[H][H]",
      "barrier": 45,
      "reaction_energy": -2,
      "error": 1,
      "type": "loss of hydrogen"
    },
    {
      "product": "OC[NH2+]C[SiH2][S-]",
      "barrier": 49,
      "reaction_energy": 1,
      "error": 1,
      "type": "[1,4] shift of a group"
    },
    {
      "product": "C=O.NC[SiH2]S",
      "barrier": 51,
      "reaction_energy": 16,
      "error": 1,
      "type": "loss of formaldehyde"
    },
    {
      "product": "C1O[SiH2]S1.CN",
      "barrier": 53,
      "reaction_energy": -5,
      "error": 1,
      "type": "loss of methylamine"
    },
    {
      "product": "N[SiH2]CSCO",
      "barrier": 56,
      "reaction_energy": -10,
      "error": 1
    },
    {
      "product": "C1N[SiH2]1.OCS",
      "barrier": 58,
      "reaction_energy": 45,
      "error": 1
    },
    {
      "product": "OCS[SiH]1CN1.[H][H]",
      "barrier": 74,
      "reaction_energy": 30,
      "error": 1,
      "type": "loss of hydrogen"
    }
  ]
}


{
  "reactant": "N=C1C(=C=O)CC1O",
  "reactions_kcal_mol": [
    {
      "product": "N#CC(O)CC#CO",
      "barrier": 42,
      "reaction_energy": 12,
      "error": 1
    },
    {
      "product": "O=C1NC2=C1CC2O",
      "barrier": 51,
      "reaction_energy": 42,
      "error": 1,
      "type": "ring closure (ring of 4)"
    },
    {
      "product": "CC(=C=O)C(=N)C=O",
      "barrier": 79,
      "reaction_energy": -19,
      "error": 1
    },
    {
      "product": "N#CC(=C=O)CCO",
      "barrier": 85,
      "reaction_energy": -18,
      "error": 1
    }
  ]
}


{
  "reactant": "CC[C@@H]1C(=O)[C@]1(N)C=O",
  "reactions_kcal_mol": [
    {
      "product": "CC/C=C(/[O-])C(=[NH2+])C=O",
      "barrier": 14,
      "reaction_energy": -1,
      "error": 2,
      "type": "ring opening"
    },
    {
      "product": "CCC1C(=O)OC=C1N",
      "barrier": 15,
      "reaction_energy": -43,
      "error": 1,
      "type": "[1,3] shift of a group"
    }
  ]
}


{
  "reactant": "CC[C@@H]1O[C@@H]1N.CN1C[SiH2]1",
  "reactions_kcal_mol": [
    {
      "product": "CC[C@@H]1O[SiH2]N(C)C[C@@H]1N",
      "barrier": 7,
      "reaction_energy": -96,
      "error": 1
    },
    {
      "product": "CC[C@@H]1O[C@@H]1N[SiH2]N(C)C",
      "barrier": 14,
      "reaction_energy": -61,
      "error": 1
    }
  ]
}